Calculated reactions, lowest barriers found (gas phase, no zero-point energy; relative to separate molecules; machine-learned potential, ±0.03 eV)

C1=C(C2CCC2)CC1.CS
  CSC1(C2CCC2)CCC1   activation energy 1.77 eV, ΔE = -1.16 eV
  CS[C@H]1CC[C@@H]1C1CCC1   activation energy 1.93 eV, ΔE = -1.15 eV
  SC[C@H]1CC[C@@H]1C1CCC1   activation energy 3.89 eV, ΔE = -1.17 eV